Isomers, calculated energies in kcal/mol (gas phase, electronic energies; best shapes found)

| isomer | energy |
|---|---|
| C=C(C)OC(C)=C=O | 0.0 |
| C=C1CC(OC)[C]O1 | 40.8 ± 0.4 |
| C=C(C)OC#COC | 44.9 ± 0.4 |
| COC1=[C-][O+]=C(C)C1 | 50.1 ± 0.4 |

| isomer | energy |
|---|---|
| COC1=C(C)C/1=C/C#CF | 0.0 |
| CO[C]C1=C(C)C1C#CF | 41.4 ± 0.7 |
| CO[C]C1=C(C#CF)C1C | 41.7 ± 0.7 |

| isomer | energy |
|---|---|
| CC(CCN)C(=O)Cl | 0.0 |
| CC(Cl)C(=O)CCN | 5.9 ± 0.6 |
| CC(Cl)/C(O)=C/CN | 12.0 ± 0.6 |
| C/C(Cl)=C(\O)CCN | 12.2 ± 0.6 |
| CC(Cl)/C(O)=C\CN | 18.6 ± 0.6 |
| C[C@H](Cl)[C@@]1(O)CCN1 | 18.9 ± 0.6 |

| isomer | energy |
|---|---|
| CN(N)C1=CCCC1 | 0.0 |
| C=C/C(=C\C)N(C)N | 18.3 ± 0.6 |
| C=CC1(N(C)N)CC1 | 27.8 ± 0.6 |
| C=C=C(CC)N(C)N | 30.2 ± 0.6 |

| isomer | energy |
|---|---|
| CCC1(O)C=CNNC1=O | 0.0 |
| CCC1(O)C=CNN=C1O | 1.9 ± 0.7 |
| CCC1(O)C=C[N-][NH+]=C1O | 23.1 ± 0.7 |
| CC[C@]1(O)[C@@H]2CN=N[C@@]21O | 29.5 ± 0.7 |

| isomer | energy |
|---|---|
| C=C1C(=O)CC=C1C | 0.0 |
| C=CC(=C)CC=C=O | 29.5 ± 0.3 |
| C=CC1(C)CC1=C=O | 44.6 ± 0.3 |
| C=CC(=C)CC#CO | 59.0 ± 0.3 |
| C=C=C(C)CC#CO | 72.1 ± 0.3 |